Calculated reactions, lowest barriers found (gas phase, electronic energies; products apart, ions in contact)

C=C1CCN/C(=N/CN)C1=S

| product | barrier (kJ/mol) | reaction energy (kJ/mol) |
|---|---|---|
| C=C1CCNC2=NCNSC12 | 191 ± 3 | -39 ± 3 |
| C=C1[CH-]C[NH2+]/C(=N/CN)C1=S | 299 ± 9 | 235 ± 24 |
| C=N/C(=N/CN)C(=S)C(=C)C | 323 ± 3 | 70 ± 3 |

* * *

CC(C)C(N)(CS)ONS

| product | barrier (kJ/mol) | reaction energy (kJ/mol) |
|---|---|---|
| CC(C)C(N)(O)CS.N=S | 154 ± 3 | -13 ± 9 |
| C=[SH+].CC(C)C(N)=O.[NH-]S | 200 ± 9 | 92 ± 9 |
| CC(C)C(=N)CS.ONS | 209 ± 3 | 75 ± 3 |